Calculated barriers (electronic energies, gas phase; closed-shell steps only; from a machine-learned potential, ±0.7 kcal/mol)

Reactant: C=CC12CCN1C2=S
Product: C1=C2CCN=C2SC1
Barrier: 1 kcal/mol

Reactant: C=CC12CCN1C2=S
Product: C=CC1(C=S)CC=N1
Barrier: 50 kcal/mol


Reactant: C=CNN(C)CC(F)Cl
Product: C/N=C/C(F)Cl.CC=N
Barrier: 42 kcal/mol

Reactant: C=CNN(C)CC(F)Cl
Product: C=NCC(F)Cl.CC=N
Barrier: 46 kcal/mol

Reactant: C=CNN(C)CC(F)Cl
Product: C/C=N/N(C)CC(F)Cl
Barrier: 61 kcal/mol

Reactant: C=CNN(C)CC(F)Cl
Product: C=CNN(C)/C=C/F.Cl
Barrier: 64 kcal/mol

Reactant: C=CNN(C)CC(F)Cl
Product: C=CNN(C)/C=C/Cl.F
Barrier: 70 kcal/mol


Reactant: CC(C)(N)OC(=C=O)CO
Product: CC1(C)NC(O)=C(CO)O1
Barrier: 34 kcal/mol

Reactant: CC(C)(N)OC(=C=O)CO
Product: CC(C)=N.O=CC(=O)CO
Barrier: 36 kcal/mol

Reactant: CC(C)(N)OC(=C=O)CO
Product: CC(C)=N.O=C=C(O)CO
Barrier: 39 kcal/mol

Reactant: CC(C)(N)OC(=C=O)CO
Product: C=C(C)N.O=C=C(O)CO
Barrier: 40 kcal/mol

Reactant: CC(C)(N)OC(=C=O)CO
Product: C=C(C)N.O=CC(=O)CO
Barrier: 42 kcal/mol

Reactant: CC(C)(N)OC(=C=O)CO
Product: C=O.CC(C)(N)OC=C=O
Barrier: 93 kcal/mol